Computed activation energies (electronic energies, gas phase; relative to separate molecules; ±0.6 kcal/mol)

reactant: BO.C=C(C)C(=O)O
product: C=C(C)C(O)OBO
barrier: 16 kcal/mol

reactant: BO.C=C(C)C(=O)O
product: CC(CBO)C(=O)O
barrier: 17 kcal/mol

reactant: BO.C=C(C)C(=O)O
product: CC(C)=C(O)OBO
barrier: 25 kcal/mol

reactant: BO.C=C(C)C(=O)O
product: C=C(C)C=O.OBO
barrier: 27 kcal/mol

reactant: BO.C=C(C)C(=O)O
product: C=C(C)C(=O)OBO.[H][H]
barrier: 31 kcal/mol

reactant: BO.C=C(C)C(=O)O
product: C=C(CBO)C(=O)O.[H][H]
barrier: 41 kcal/mol

reactant: BO.C=C(C)C(=O)O
product: CC(CBO)=C(O)O
barrier: 50 kcal/mol

reactant: BO.C=C(C)C(=O)O
product: BOC(C)(C)C(=O)O
barrier: 52 kcal/mol

reactant: BO.C=C(C)S(C)=O
product: CC(CBO)S(C)=O
barrier: 15 kcal/mol

reactant: BO.C=C(C)S(C)=O
product: BOC[C-](C)[S+](C)O
barrier: 29 kcal/mol

reactant: BO.C=C(C)S(C)=O
product: CC1(C)C[S+]1O[BH2-]O
barrier: 74 kcal/mol

reactant: BO.C/C=C/[Si](C)(C)C
product: CCC(BO)[Si](C)(C)C
barrier: 11 kcal/mol

reactant: BO.C/C=C/[Si](C)(C)C
product: CC(BO)C[Si](C)(C)C
barrier: 13 kcal/mol

reactant: BO.C/C=C/[Si](C)(C)C
product: C/C=C(\BO)[Si](C)(C)C.[H][H]
barrier: 41 kcal/mol

reactant: BO.C/C=C/[Si](C)(C)C
product: BOC(CC)[Si](C)(C)C
barrier: 56 kcal/mol